Easiest reactions found, calculated (gas phase, no zero-point energy; products apart; closed-shell steps only; from a machine-learned potential)

reaction, barrier, reaction energy (kcal/mol)
C=CC(OC(=O)CN)C(F)(F)F >> NCC(=O)OC/C=C\C(F)(F)F  48.9 ± 0.8  -0.3 ± 0.8
C=CC(OC(=O)CN)C(F)(F)F >> C=C=CC(F)(F)F.NCC(=O)O  67.2 ± 0.8  +23.1 ± 0.8
C=CCOC(=O)CC(C)=O >> CC1=CC(=O)OCC(C)O1  53.4 ± 0.4  -3.6 ± 0.4
C=CCOC(=O)CC(C)=O >> C=CCOC(=O)/C=C(\C)O  59.1 ± 0.4  +4.9 ± 0.4
C=CCOC(=O)CC(C)=O >> C=CCOC(=O)CC(=C)O  63.2 ± 0.4  +8.7 ± 0.4
C=CCOC(=O)CC(C)=O >> C=CCOC1(O)CC(=C)O1  63.4 ± 0.4  +35.5 ± 0.4
C=CCOC(=O)CC(C)=O >> C=CCOC(=O)/C=C(/C)O  63.9 ± 0.4  -3.7 ± 0.4
C=CCOC(=O)CC(C)=O >> C=C=C.CC(=O)CC(=O)O  64.5 ± 0.4  +24.4 ± 0.4
C=CCOC(=O)CC(C)=O >> CC(=O)C=C1OCCCO1  72.4 ± 0.5  +11.9 ± 0.4
C=CCOC(=O)CC(C)=O >> CC(=O)CC1(O)CC=CO1  76.8 ± 0.4  -1.4 ± 0.4
C=CCOC(=O)CC(C)=O >> C=CCCC(C)=O.O=C=O  78.6 ± 0.4  -16.6 ± 0.4
C=CCOC(=O)CC(C)=O >> C=C=O.C=CCOC(C)=O  90.3 ± 0.4  +25.2 ± 0.4
C=CCOC(=O)CO >> C=CCO.C=O.[C-]#[O+]  61.8 ± 0.3  +37.0 ± 0.3
C=CCOC(=O)CO >> O=CCCC(=O)CO  72.0 ± 0.3  -4.5 ± 0.3
C=CCOC(=O)CO >> O=C1COCCCO1  74.6 ± 0.4  -2.4 ± 0.3
C=CCOC(=O)CO >> C=CCO/C(O)=C\O  78.4 ± 0.3  +30.1 ± 0.3
C=CCOC(=O)CO >> O=C1CC(CO)CO1  90.0 ± 0.3  -17.2 ± 0.3
C=CC(O)OC(=O)CC=O >> C=CC=O.O=CCC(=O)O  20.1 ± 0.4  +9.2 ± 0.4
C=CC(O)OC(=O)CC=O >> O=CCC(=O)OC/C=C/O  39.5 ± 0.4  +3.9 ± 0.4
C=CC(O)OC(=O)CC=O >> C=C=CO.O=CCC(=O)O  56.5 ± 0.4  +33.9 ± 0.4
C=CCOC(=O)CC=O >> O=C1CC(O)CC=CO1  51.5 ± 0.4  -6.2 ± 0.4
C=CCOC(=O)CC=O >> C=CCOC(=O)/C=C/O  62.3 ± 0.4  +2.6 ± 0.4
C=CCOC(=O)CC=O >> C=CCOC(=O)/C=C\O  62.6 ± 0.4  -4.5 ± 0.4
C=CCOC(=O)CC=O >> C=C=C.O=CCC(=O)O  64.2 ± 0.4  +24.9 ± 0.4
C=CC(OC(=O)C[N+](=O)[O-])C(=O)O >> C=CC(OC(=O)/C=[N+](/[O-])O)C(=O)O  59.7 ± 0.9  +5.6 ± 0.9
C=CC(OC(=O)C[N+](=O)[O-])C(=O)O >> C=CC(OC(=O)CON=O)C(=O)O  69.4 ± 0.9  -0.3 ± 0.9